Easiest computed reactions found for C=CCC=O, by partner (electronic energies, gas phase; relative to separate molecules; from a machine-learned potential)

| partner | products | barrier (kcal/mol) | reaction energy (kcal/mol) |
|---|---|---|---|
| dimethylborane | CB(C)CCCC=O | 4.0 ± 0.6 | -33.4 ± 0.6 |
| nitrone | C=CCC1OCN(C)O1 | 6.2 ± 0.6 | -20.6 ± 0.7 |
| acetic acid | C=CCC(O)OC(C)=O | 10.1 ± 0.4 | -14.5 ± 0.4 |
| formonitrile oxide | O=CCC1C=NOC1 | 14.3 ± 0.6 | -45.5 ± 0.6 |
| dimethylamine | C=CCC(O)N(C)C | 21.7 ± 0.6 | -15.8 ± 0.6 |
| hydroxylamine | C=CCC(O)NO | 28.0 ± 0.5 | -16.3 ± 0.5 |
| water | C=CCC(O)O | 34.2 ± 0.3 | -12.6 ± 0.2 |
| phenol | O=CC[C@H]1C[C@@H]2C=C[C@H]1C=C2O | 35.7 ± 0.5 | 0.5 ± 0.5 |
| hydrogen sulfide | C=CCC(O)S | 35.9 ± 0.4 | -13.2 ± 0.4 |